Easiest computed reactions found for CC(=O)OC[SiH3], by partner (electronic energies, gas phase; relative to separate molecules; from a machine-learned potential, ±0.7 kcal/mol)

| partner | products | barrier (kcal/mol) | reaction energy (kcal/mol) |
|---|---|---|---|
| cyclopentadiene | CC(=O)OC[SiH2]C1C=CCC1 | 28.8 | -26.1 |
| methylamine | CNC(C)(O)OC[SiH3] | 39.0 | +3.9 |
| pyridine | CC(=O)OC[SiH2]C1C=CCC=N1 | 44.8 | +0.9 |
| phosphine | CC(O)(P)OC[SiH3] | 54.7 | +6.4 |